Computed reactions and their energies (electronic energies, gas phase; reactants and products apart; from a machine-learned potential, ±3 kJ/mol)

Reactions of CCSC(=O)S.O=CS
  CCSC(=S)OC(O)S   reaction energy +8 kJ/mol
  CCSC(O)(S)OC=S   reaction energy +52 kJ/mol
  CCSC(=O)SC=O.S   reaction energy -1 kJ/mol